Calculated reactions, lowest barriers found (electronic energies, gas phase; products apart; machine-learned potential)

product, reaction energy, barrier (kcal/mol)

Start: C=COC(/C=C/B(O)O)OC(C)=O
C=CO/C=C/C(OC(C)=O)B(O)O	3.2 ± 0.9	39.2 ± 0.9
C=COC=C=CB(O)O.CC(=O)O	27.2 ± 0.9	52.7 ± 0.9
C/C=[O+]\C(=C/C=[B-](O)O)OC(C)=O	40.0 ± 0.9	57.7 ± 0.9
C=CO[C@@H]1OC(=C)O[C@@H]1CB(O)O	10.9 ± 0.9	63.6 ± 0.9

* * *

Start: C=COC/C=C/C1CO1
C=C[C@@H](CC=O)[C@@H]1CO1	-14.8 ± 0.4	36.1 ± 0.4
C=COC/C=C/CC=O	-20.1 ± 0.4	52.3 ± 2.0
C=COCC/C=C\C=O	-23.1 ± 0.4	55.7 ± 2.0
C=COCC=C=CCO	1.5 ± 0.4	73.5 ± 0.4
C=CO/C=C\C=C\CO	-15.3 ± 0.4	74.3 ± 0.4

* * *

Start: C=COC(C=C)Oc1ccccc1
O=CCC/C=C/Oc1ccccc1	-14.6 ± 0.5	32.4 ± 0.5
C=CO/C=C/CC1C=CC=CC1=O	12.0 ± 0.5	35.1 ± 0.5
C=CO[C@@H]1OC2=C[C@H]3C=C[C@@H]2[C@@H]1C3	33.3 ± 0.6	58.0 ± 0.6

* * *

Start: C=COC(O)C=C
O=CCC/C=C/O	-15.4 ± 0.3	29.4 ± 0.3
O=CCC/C=C\O	-15.0 ± 0.3	29.7 ± 0.3
C=CC=O.CC=O	-2.0 ± 0.3	31.4 ± 0.3
C=CC=O.C=CO	7.3 ± 0.3	44.5 ± 0.3
C/C=C/O.C=C=O	5.8 ± 0.3	47.5 ± 0.3
C/C=C\O.C=C=O	5.6 ± 0.3	50.7 ± 0.3
C=C=CO.CC=O	22.8 ± 0.3	57.1 ± 0.3
OC1=CCCCO1	-25.4 ± 0.3	66.0 ± 0.3

* * *

Start: C=COC(/C=C/C(F)(F)F)C(F)(F)F
O=CCC(/C=C\C(F)(F)F)C(F)(F)F	-18.1 ± 1.0	36.8 ± 1.0
C/C=[O+]\[C-](/C=C/C(F)(F)F)C(F)(F)F	38.8 ± 1.0	54.7 ± 1.0
CC=O.FC(F)(F)C=C=CC(F)(F)F	18.0 ± 1.0	59.4 ± 1.0
FC(F)(F)C1=CC(C(F)(F)F)CCO1	-26.4 ± 1.0	67.2 ± 1.0
F[C@@H]1CC(F)(F)[C@H](/C=C/C(F)(F)F)O1	-17.1 ± 1.0	100.8 ± 1.0

* * *

Start: C=COC/C=C/C#N
C=CC(C#N)CC=O	-14.0 ± 0.6	36.6 ± 0.6
C=C=O.C=CCC#N	5.0 ± 0.6	55.5 ± 0.6
C=C=CC#N.CC=O	17.9 ± 0.6	59.1 ± 0.6
C=CO/C=C/C=C=N	22.4 ± 0.6	96.0 ± 0.6